Computed reactions and their energies (gas phase, no zero-point energy; products apart; ±0.02 eV)

CC[C@@](O)(F)[C@@H]1CO1
1. CCC(=O)C1CO1.F; energy change 0.42 eV  (loss of hydrogen fluoride)
2. CCC(=O)C(F)CO; energy change -0.64 eV
3. C/C=C(\O)C1CO1.F; energy change 0.75 eV  (loss of hydrogen fluoride)
4. C1CO1.CCC(=O)F; energy change 0.36 eV
5. CC.O=C(F)C1CO1; energy change 0.44 eV  (loss of ethane)